[3+2] cycloaddition: 15 computed examples (gas phase, electronic energies; relative to separate molecules; from a machine-learned potential)

(barrier; kcal/mol)
C=[O+][O-].NCC=O>>NCC1OCOO1  -8.2 ± 0.5
C=[O+][O-].O=C/C=C/C=O>>O=C/C=C/C1OCOO1  -5.2 ± 0.4
C=[O+][O-].N#Cc1ccc(/C=C/C=O)cc1>>N#Cc1ccc([C@H]2COO[C@@H]2C=O)cc1  -3.0 ± 1.1
O=C/C=C/Cl.O=[O+][O-]>>O=C[C@H]1OOO[C@@H]1Cl  5.3 ± 0.7
C#CCCN.O=[O+][O-]>>NCCC1=COOO1  7.2 ± 0.6
C#C/C=C/C=O.C#[N+][O-]>>C#C[C@H]1C=NO[C@@H]1C=O  11.8 ± 0.6
C#C/C=C\C=O.C=[N+]=[N-]>>O=C/C=C\C1=CCN=N1  12.8 ± 0.6
C#[N+][O-].O=C/C=C/C1CCC1>>O=C[C@H]1C=NO[C@@H]1C1CCC1  13.3 ± 0.8
C=[N+](C)[O-].O=C/C=C/Oc1ccccc1>>CN1COC(/C=C/Oc2ccccc2)O1  13.5 ± 1.1
C#C/C=C/C=O.C#[N+][O-]>>C#C/C=C/C1OC=NO1  14.8 ± 0.6
C#[N+][O-].NCc1ccco1>>NC[C@]12OC=C[C@H]1C=NO2  18.4 ± 0.7
C#C/C=C\C=O.C=[N+]=[N-]>>C#C/C=C\C1N=NCO1  18.9 ± 0.6
C=CC=O.CN=[N+]=[N-]>>CN1N=NCC1C=O  18.9 ± 0.6
C#CC/C=C\C=O.O=[O+][O-]>>C#CC/C=C\C1OOOO1  19.2 ± 0.4
C=[N+]=[N-].NCc1ccncc1>>NCC1=CC=N[C@H]2CN=N[C@@H]12  22.6 ± 0.8